Calculated reactions (gas phase, no zero-point energy)

product, barrier (kcal/mol)

Reactions of C1CCC2(CC1)CS2
SC=C1CCCCC1	55 ± 2
SCC1=CCCCC1	57 ± 1
[CH2-][S+]=C1CCCCC1	58 ± 1
SC[C@]12CCC[C@H]1C2	68 ± 1
C=CCCCC(=C)S	78 ± 2